Calculated reaction path (gas phase, no zero-point energy; ±0.6 kcal/mol)

CN/C(=N/O)C(F)F → C/N=C(/NO)C(F)F ([1,3] hydrogen shift)

Reactant (Å):
C -1.141 0.280 -1.564
N 0.116 0.701 -0.956
C 0.575 0.073 0.182
N 1.826 -0.198 0.267
O 2.177 -0.682 1.545
C -0.407 -0.197 1.296
F -1.248 0.854 1.446
F -1.169 -1.279 0.974
H -1.952 0.397 -0.852
H -1.338 0.930 -2.411
H -1.122 -0.757 -1.907
H 0.869 0.810 -1.618
H 3.124 -0.800 1.455
H 0.088 -0.392 2.240

Transition state (Å), 48 kcal/mol above it:
C -1.178 0.327 -1.650
N 0.065 0.596 -0.945
C 0.381 0.037 0.200
N 1.706 -0.140 0.151
O 2.381 0.108 1.377
C -0.500 -0.404 1.329
F -1.357 0.586 1.672
F -1.248 -1.462 0.918
H -2.024 0.364 -0.965
H -1.312 1.080 -2.420
H -1.156 -0.658 -2.121
H 1.438 0.500 -0.995
H 3.124 -0.500 1.342
H 0.077 -0.695 2.203

Product (Å), at +8 kcal/mol:
C -1.401 0.359 -1.521
N 0.014 0.411 -1.189
C 0.438 -0.012 -0.077
N 1.829 -0.117 0.111
O 2.200 0.484 1.356
C -0.372 -0.561 1.083
F -1.179 0.402 1.590
F -1.169 -1.571 0.648
H -2.066 0.356 -0.660
H -1.628 1.218 -2.147
H -1.588 -0.539 -2.110
H 2.281 0.419 -0.623
H 2.785 -0.169 1.747
H 0.255 -0.941 1.884

Changing bonds at start, saddle and product (Å; atoms numbered as listed): N2-H12 1.01, 1.38, 2.34; N4-H12 2.34, 1.34, 1.01